Substitution at carbon, calculated (electronic energies, gas phase; relative to separate molecules; products apart, ions in contact; closed-shell steps only)

barrier, reaction energy in kJ/mol
- CN=[N+]=[N-].O=[N+]([O-])CS → CN=[N+]=NCS.O=N[O-]: 254 ± 9, 187 ± 9
- CN=[N+]=[N-].COCS → CN=[N+]=NCOC.[SH-]: 275 ± 9, 257 ± 9
- C=[N+]=[N-].CC#CCN=[N+]=[N-] → C=N/N=N/CC#CC.N#N: 98 ± 3, -220 ± 3
- C=[N+](C)[O-].OCCS → C=[N+](C)OCCO.[SH-]: 235 ± 2, 158 ± 2
- C=CN(C)C.FCS → C=C[N+](C)(C)CS.[F-]: 240 ± 2, 83 ± 2
- C=[N+](C)[O-].CS(=O)(=O)CN=[N+]=[N-] → C=[N+](C)OCS(C)(=O)=O.[N-]=[N+]=[N-]: 194 ± 4, 115 ± 4
- CS.[N-]=[N+]=NCC1CCC1 → CN=[N+]=NCC1CCC1.[SH-]: 281 ± 9, 262 ± 9
- C=[N+]=[N-].[N-]=[N+]=NCCN → C=[N+]=NCCN.[N-]=[N+]=[N-]: 284 ± 3, 122 ± 3
- CN=[N+]=[N-].O=[N+]([O-])CS → CO[N+](=O)CS.[N-]=[N+]=[N-]: 289 ± 9, 212 ± 9
- C=[N+](C)[O-].CS(=O)CS → C=[N+](C)OCS.CS[O-]: 236 ± 9, 166 ± 9